Lowest calculated barriers found (gas phase, no zero-point energy; relative to separate molecules; products apart, ions in contact; closed-shell steps only)

{"reactant": "CCNCC([SiH3])C(=S)S", "reactions_kcal_mol": [{"product": "CC[NH2+]C/C([SiH3])=C(\\[S-])S", "barrier": 42, "reaction_energy": 8, "error": 1, "type": "[1,3] hydrogen shift"}, {"product": "CCNCC([SiH3])=C(S)S", "barrier": 54, "reaction_energy": 8, "error": 1, "type": "[1,3] hydrogen shift"}, {"product": "C.C=NCC([SiH3])C(=S)S", "barrier": 87, "reaction_energy": 17, "error": 2, "type": "loss of methane"}]}

{"reactant": "Br[BH-]1C=[O+]CC1.CC1(Cl)N=C1N", "reactions_kcal_mol": [{"product": "C[C@@]1(Cl)N2[C@H](BBr)OCC[C@]21N", "barrier": 38, "reaction_energy": -25, "error": 1}, {"product": "CC([BH-](Br)C=O)N1C(=[NH2+])C1(C)Cl", "barrier": 44, "reaction_energy": -17, "error": 1}]}

{"reactant": "C=CC1=CSSC1CC", "reactions_kcal_mol": [{"product": "CC[C@@H]1SS[C@@H]2CC=C12", "barrier": 47, "reaction_energy": 16, "error": 1, "type": "ring closure (ring of 4)"}, {"product": "C=C/C(C=S)=C(/S)CC", "barrier": 66, "reaction_energy": 21, "error": 1}, {"product": "C=CC(C=S)C(=S)CC", "barrier": 74, "reaction_energy": 24, "error": 2}, {"product": "C=CC(C=S)(C=S)CC", "barrier": 79, "reaction_energy": 29, "error": 2}]}

{"reactant": "C[C@@H]1CO[C@H]1P", "reactions_kcal_mol": [{"product": "CC(C=P)CO", "barrier": 45, "reaction_energy": -11, "error": 1}, {"product": "C=CC.O=CP", "barrier": 64, "reaction_energy": 7, "error": 2, "type": "retro-[2+2] cycloaddition"}, {"product": "CCCOC=P", "barrier": 75, "reaction_energy": -8, "error": 1}]}

{"reactant": "N#CC#CCl.PC1=CCO1", "reactions_kcal_mol": [{"product": "P[C@@]12N=C=C=C(Cl)[C@@H]1CO2", "barrier": 22, "reaction_energy": 4, "error": 1, "type": "[4+2] cycloaddition"}, {"product": "N=C(C#CCl)C1COC1=P", "barrier": 28, "reaction_energy": -21, "error": 1, "type": "addition"}]}

{"reactant": "CNSC(=O)OCO[SiH3]", "reactions_kcal_mol": [{"product": "C=O.CNSC(=O)O[SiH3]", "barrier": 46, "reaction_energy": 15, "error": 1, "type": "loss of formaldehyde"}, {"product": "CNSC1OCO[SiH2]O1", "barrier": 49, "reaction_energy": -17, "error": 1}, {"product": "C=N.OC(=S)OCO[SiH3]", "barrier": 62, "reaction_energy": 26, "error": 1}, {"product": "C=[O+][SiH3].CN[S-].O=C=O", "barrier": 66, "reaction_energy": 50, "error": 2}, {"product": "CNSC(=O)OC=O.[SiH4]", "barrier": 76, "reaction_energy": 42, "error": 1}]}

{"reactant": "CC[C@@H](F)B[C@@H](NC)OC", "reactions_kcal_mol": [{"product": "CCB(CF)C(NC)OC", "barrier": 43, "reaction_energy": -10, "error": 1}]}

{"reactant": "CC(=S)ON.CC1=CC12NS2", "reactions_kcal_mol": [{"product": "C=C1[C@@H]([C@](C)(S)ON)[C@]12NS2", "barrier": 30, "reaction_energy": -15, "error": 1, "type": "addition"}, {"product": "CC(=S)ON[C@@]1(C)C[C@@]12NS2", "barrier": 32, "reaction_energy": -38, "error": 1, "type": "addition"}, {"product": "C[C@@]1(ON)SSNC2=C[C@]21C", "barrier": 36, "reaction_energy": -35, "error": 1}]}

{"reactant": "C=N[C@@H]1[C@H](CC)[C@@]1(C)CN", "reactions_kcal_mol": [{"product": "C/C=C\\C(C)(/C=N/C)CN", "barrier": 47, "reaction_energy": -5, "error": 1}, {"product": "C=C(CN)C(/C=N/C)CC", "barrier": 48, "reaction_energy": -6, "error": 1}, {"product": "C=NCC(CC)/C(C)=C\\N", "barrier": 75, "reaction_energy": -7, "error": 2}, {"product": "C=N.C=N[C@H]1[C@@H](C)[C@H]1CC", "barrier": 103, "reaction_energy": 24, "error": 1}]}

{"reactant": "CC(C)(CSN)NO", "reactions_kcal_mol": [{"product": "CC(C)(N)/C=[S+]/N.[OH-]", "barrier": 68, "reaction_energy": 51, "error": 2, "type": "loss of hydroxide"}, {"product": "CC(C)(O)NCSN", "barrier": 81, "reaction_energy": -31, "error": 1}, {"product": "CC(C)=NO.CSN", "barrier": 96, "reaction_energy": 8, "error": 1}]}

{"reactant": "CC1=C(C)P1", "reactions_kcal_mol": [{"product": "C=C1P=C1C.[H][H]", "barrier": 60, "reaction_energy": 34, "error": 1, "type": "loss of hydrogen"}, {"product": "C=CC(C)=P", "barrier": 61, "reaction_energy": -12, "error": 1}, {"product": "C=C=C(C)P", "barrier": 62, "reaction_energy": 3, "error": 2}, {"product": "CC1=PC1C", "barrier": 74, "reaction_energy": -3, "error": 2, "type": "[1,3] hydrogen shift"}]}

{"reactant": "C/C=C/OC(O)C=O", "reactions_kcal_mol": [{"product": "CCC=O.O=CC=O", "barrier": 36, "reaction_energy": 6, "error": 1}, {"product": "C/C=C/O.O=CC=O", "barrier": 50, "reaction_energy": 15, "error": 1}, {"product": "CC=C=O.O/C=C\\O", "barrier": 62, "reaction_energy": 18, "error": 1}]}